Loss of methane, calculated reaction energy (electronic energies, gas phase; products apart; closed-shell steps only; ±0.6 kcal/mol)

(reaction energy; kcal/mol)
- C=C(C)C(C)(Cl)/N=C(\N)NC → C.C=C(C)/C(Cl)=N/C(=N)NC: 16.2
- CN/C=C(/O)C(C)F → C.C/N=C/C(O)=C\F: 12.2
- CC[C@H](C)[C@](C)(N)O → C.CCC(C)C(=N)O: 4.8
- COCC[Si](C)(O)C#N → C.COCC[Si](=O)C#N: 51.2
- C=C(C)C(C)(Cl)/N=C(\N)NC → C.C=C(C)/C(Cl)=N\C(=N)NC: 21.2
- C=C1C[C@H](N)O[C@H](C)N1 → C.C=C1CC(N)OC=N1: 9.3
- CC/C(O)=C(\Cl)CC → C.C=C(Cl)C(=O)CC: 9.9
- COCP(C)N → C.COCP=N: 29.8
- COCC[Si](C)(O)C#N → C.COC/C=[Si](/O)C#N: 62.5
- C/C(S)=N/CCCN → C.NCCCN=C=S: 3.4
- CC1=C(Cl)C1(C)CCl → C.C=C1C(Cl)=C1CCl: 31.0
- C=C1C=CN1C(=O)OC(C)O → C.C=C1C=CN1C(=O)OC=O: 16.4
- CC(C)NC#CC(C)(O)F → C.CC(C)NC#CC(=O)F: 1.2
- C=C(P)C(C)(O)O → C.C=C(P)C(=O)O: -3.7